Loss of nitrogen: 4 computed examples (electronic energies, gas phase; products apart; machine-learned potential, ±0.7 kcal/mol)

(reaction energy, barrier; kcal/mol)
- C=CC(C#CO)(N=N)PN → C/C=C(\C#CO)PN.N#N: -61, 9
- C=CC(C#CO)(N=N)PN → C=CC(=C=CO)PN.N#N: -65, 9
- C=C(CCON)SN=N → C=C(S)CCON.N#N: -56, 24
- C=C(CCON)SN=N → N#N.NOCCC1CS1: -58, 27